Lowest calculated barriers found (electronic energies, gas phase; products apart; ±2 kJ/mol)

Reactant: O=NCC(=O)Cl
Product: C=C(Cl)ON=O
Barrier: 136 kJ/mol
Reaction energy: 92 kJ/mol

Reactant: O=NCC(=O)Cl
Product: C=C=O.O=NCl
Barrier: 140 kJ/mol
Reaction energy: 97 kJ/mol

Reactant: O=NCC(=O)Cl
Product: Cl.O=C=CN=O
Barrier: 201 kJ/mol
Reaction energy: 78 kJ/mol

Reactant: O=NCC(=O)Cl
Product: O=C1CN(Cl)O1
Barrier: 211 kJ/mol
Reaction energy: 47 kJ/mol

Reactant: O=NCC(=O)Cl
Product: C=NOC(=O)Cl
Barrier: 219 kJ/mol
Reaction energy: -66 kJ/mol

Reactant: O=NCC(=O)Cl
Product: O=C(Cl)/C=N\O
Barrier: 242 kJ/mol
Reaction energy: -52 kJ/mol

Reactant: O=NCC(=O)Cl
Product: O=N/C=C(\O)Cl
Barrier: 272 kJ/mol
Reaction energy: 25 kJ/mol

* * *

Reactant: C=NC(C)CC(=O)O
Product: CC1CC(=O)OCN1
Barrier: 170 kJ/mol
Reaction energy: -17 kJ/mol

Reactant: C=NC(C)CC(=O)O
Product: C=NC(C)C=C(O)O
Barrier: 319 kJ/mol
Reaction energy: 114 kJ/mol

Reactant: C=NC(C)CC(=O)O
Product: CC1=NCC(O)(O)C1
Barrier: 321 kJ/mol
Reaction energy: 6 kJ/mol

Reactant: C=NC(C)CC(=O)O
Product: C=NC(C)C.O=C=O
Barrier: 329 kJ/mol
Reaction energy: -18 kJ/mol

Reactant: C=NC(C)CC(=O)O
Product: C[C@@H]1C[C@@H](O)OC=N1
Barrier: 337 kJ/mol
Reaction energy: 18 kJ/mol

Reactant: C=NC(C)CC(=O)O
Product: CC1CC(=O)ON1C
Barrier: 345 kJ/mol
Reaction energy: 116 kJ/mol

Reactant: C=NC(C)CC(=O)O
Product: C=NC(=C)C.O=CO
Barrier: 364 kJ/mol
Reaction energy: 117 kJ/mol

Reactant: C=NC(C)CC(=O)O
Product: CC1=NCOC(O)C1
Barrier: 366 kJ/mol
Reaction energy: 36 kJ/mol